Loss of acetylene, calculated reaction energy (electronic energies, gas phase; products apart; closed-shell steps only; from a machine-learned potential, ±1.8 kJ/mol)

(reaction energy; kJ/mol)
C=C/C=C(/C)F → C#C.C=C(C)F: 180
OB(O)/C=C/CF → C#C.OB(O)CF: 172
OB(O)/C=C\Br → C#C.OB(O)Br: 86
C=CB(O)O → C#C.OBO: 203